Partners for COCC1CO1: lowest computed barriers found (electronic energies, gas phase; relative to separate molecules; closed-shell steps only; from a machine-learned potential)

| partner | products | barrier (kcal/mol) | reaction energy (kcal/mol) |
|---|---|---|---|
| hydrogen sulfide | COCC(O)CS | 47.1 ± 0.5 | -34.8 ± 0.5 |
| ethanol | CCOCC(O)COC | 49.2 ± 0.4 | -30.9 ± 0.4 |
| formonitrile oxide | COC[C@H]1O[C@@H]1/C=N\O | 42.8 ± 0.6 | -35.7 ± 0.6 |
| ammonia | COCC(O)CN | 51.6 ± 0.5 | -30.1 ± 0.5 |
| boron trifluoride | C=[O+]C(COC)[B-](F)(F)F | 50.0 ± 0.7 | 22.4 ± 0.7 |
| 1-methoxybutadiene | COC/C=C\CCOCC1CO1 | 57.8 ± 2.1 | -17.4 ± 0.5 |
| hydroxyborane | BOCC(O)COC | 28.7 ± 0.6 | -28.2 ± 0.6 |
| hydrogen bromide | COCC(Br)CO | 27.5 ± 0.5 | -34.2 ± 0.5 |
| methyl vinyl ether | COC[C@H]1CC[C@H](OC)O1 | 57.0 ± 0.5 | -52.4 ± 0.4 |